Computed reactions and barriers (gas phase, no zero-point energy; relative to separate molecules; products apart, ions in contact; closed-shell steps only)

reactant: C/C=C/[C@H]([C@H](Br)C[CH:2]=[CH2:1])[OH:3]
product: C/C=C/[C@@H]1[C@H](Br)C[C@H:2]([CH3:1])[O:3]1
bonds: broken O3-H4; formed C1-H4, C2-O3
barrier: 245 ± 3 kJ/mol
reaction energy: -45 ± 3 kJ/mol

reactant: C=CC[C@@H](Br)[C@H:1]([OH:2])/[CH:3]=C/C
product: C=CCC(Br)[CH:1]=[C:3]=CC.[OH2:2]
bonds: broken C1-O2, C3-H4; formed O2-H4
barrier: 350 ± 3 kJ/mol
reaction energy: 105 ± 3 kJ/mol

reactant: C=CC[C@@H](Br)[C@@H:1](/C=C/[CH3:3])[OH:2]
product: C=CCC(Br)/[CH:1]=C\C=[CH2:3].[OH2:2]
bonds: broken C1-O2, C3-H4; formed O2-H4
barrier: 365 ± 3 kJ/mol
reaction energy: 54 ± 3 kJ/mol

reactant: C=CC[C@@H:1](Br)[C@@H:2](/C=C/C)[OH:3]
product: C/C=C/[CH:2]=[O:3].C=CC[CH2:1]Br
bonds: broken C1-C2, O3-H4; formed C1-H4
barrier: 384 ± 3 kJ/mol
reaction energy: 53 ± 3 kJ/mol

reactant: C=C[CH2:1][C@@H](Br)[C@H](O)/[CH:2]=[CH:3]/C
product: C=C[C@@H:1]1[C@@H](Br)[C@H](O)[CH2:2][C@@H:3]1C
bonds: broken C1-H4; formed C1-C3, C2-H4
barrier: 400 ± 3 kJ/mol
reaction energy: -63 ± 3 kJ/mol

reactant: CC[C:1](C)(C#[C:3]F)[OH:2]
product: CC[C:1](C)=C=[C:3](F)[OH:2]
bonds: broken C1-O2; formed O2-C3
barrier: 220 ± 2 kJ/mol
reaction energy: -80 ± 2 kJ/mol

reactant: CC[C:1](C#CF)([CH3:2])[OH:3]
product: CC[C:1](C#CF)=[CH2:2].[OH2:3]
bonds: broken C1-O3, C2-H4; formed O3-H4
barrier: 290 ± 2 kJ/mol
reaction energy: 51 ± 2 kJ/mol

reactant: C[CH2:1][C:2](C)(C#CF)[OH:3]
product: C/[CH:1]=[C:2](\C)C#CF.[OH2:3]
bonds: broken C1-H4, C2-O3; formed O3-H4
barrier: 297 ± 2 kJ/mol
reaction energy: 45 ± 2 kJ/mol

reactant: CCC(C)([OH:1])[C:2]#[C:3]F
product: CCC1(C)[O:1]/[C:2]1=[CH:3]/F
bonds: broken O1-H4; formed O1-C2, C3-H4
barrier: 330 ± 2 kJ/mol
reaction energy: -39 ± 2 kJ/mol

reactant: C[CH2:1][C:2](C)(C#CF)[OH:3]
product: C[C:2](C#CF)=[O:3].C[CH3:1]
bonds: broken C1-C2, O3-H4; formed C1-H4
barrier: 378 ± 2 kJ/mol
reaction energy: 48 ± 2 kJ/mol

reactant: CC[C:1](C#CF)([CH3:2])[OH:3]
product: CC[C:1](C#CF)=[O:3].[CH4:2]
bonds: broken C1-C2, O3-H4; formed C2-H4
barrier: 380 ± 2 kJ/mol
reaction energy: 36 ± 2 kJ/mol

reactant: O=[C:1]1[C@H:2]2[CH2:3][C@@:4]12S
product: O=[C:1]=[CH:2][C:4](S)=[CH2:3]
bonds: broken C1-C4, C2-C3
barrier: 190 ± 2 kJ/mol
reaction energy: -98 ± 2 kJ/mol

reactant: O=[C:1]1[C@@H:2]2C[C@:3]12[SH:4]
product: O=[C:1]=[CH:2]C[CH:3]=[S:4]
bonds: broken C1-C3, C2-C3, S4-H5; formed C3-H5
barrier: 198 ± 2 kJ/mol
reaction energy: -83 ± 2 kJ/mol

reactant: O=[C:1]1[C@H:2]2C[C@@:3]12[SH:4]
product: O=[C:1]([C:3]1=[CH:2]C1)[SH:4]
bonds: broken C1-C2, C3-S4; formed C1-S4
barrier: 229 ± 2 kJ/mol
reaction energy: 13 ± 2 kJ/mol

reactant: S[C@@]12C[C@@H:2]1C2=[O:1]
product: SC12C[C:2]1=C2[OH:1]
bonds: broken C2-H3; formed O1-H3
barrier: 345 ± 2 kJ/mol
reaction energy: 137 ± 2 kJ/mol

reactant: C/C(=N/C1=[N:2]C1)[NH2:1]
product: CC(/N=C1/C[NH:2]1)=[NH:1]
bonds: broken N1-H3; formed N2-H3
barrier: 98 ± 2 kJ/mol
reaction energy: 45 ± 2 kJ/mol

reactant: N/C([CH3:1])=[N:2]\C1=NC1
product: NC(=[CH2:1])[NH:2]C1=NC1
bonds: broken C1-H3; formed N2-H3
barrier: 271 ± 2 kJ/mol
reaction energy: 52 ± 2 kJ/mol

reactant: C1N[C:2]1([OH:1])[O:3][CH2:4][Br:5]
product: C1N[C:2]1=[O:1].[BrH:5].[O:3]=[CH2:4]
bonds: broken O1-H6, C2-O3, C4-Br5; formed Br5-H6
barrier: 140 ± 2 kJ/mol
reaction energy: 137 ± 2 kJ/mol

reactant: BrCO[C:2]1([OH:1])C[NH:3]1
product: BrCO[C:2](C[NH2:3])=[O:1]
bonds: broken O1-H4, C2-N3; formed N3-H4
barrier: 156 ± 2 kJ/mol
reaction energy: -135 ± 2 kJ/mol

reactant: BrCO[C:2]1([OH:1])N[CH2:3]1
product: BrCO[C:2](N[CH3:3])=[O:1]
bonds: broken O1-H4, C2-C3; formed C3-H4
barrier: 208 ± 2 kJ/mol
reaction energy: -179 ± 2 kJ/mol

reactant: BrC[O:3][C:2]1([OH:1])CN1
product: BrC[OH:3].C1N[C:2]1=[O:1]
bonds: broken O1-H4, C2-O3; formed O3-H4
barrier: 210 ± 2 kJ/mol
reaction energy: 69 ± 2 kJ/mol

reactant: BrCO[C:2]1([OH:1])C[NH:3]1
product: BrCO[C:2]1=[N:3]C1.[OH2:1]
bonds: broken O1-C2, N3-H4; formed O1-H4
barrier: 292 ± 2 kJ/mol
reaction energy: 110 ± 2 kJ/mol

reactant: CC(=C=C(CF)[NH:1]C)[NH2:2]
product: CC(=C=C(CF)[NH2+:1]C)[NH-:2]
bonds: broken N2-H3; formed N1-H3
barrier: 161 ± 3 kJ/mol
reaction energy: 147 ± 3 kJ/mol

reactant: CC(N)=[C:2]=C(CF)[NH:1]C
product: C/C(N)=[CH:2]\C(CF)=[N:1]\C
bonds: broken N1-H3; formed C2-H3
barrier: 202 ± 3 kJ/mol
reaction energy: -65 ± 3 kJ/mol

reactant: C[NH:1]C(=C=C(N)[CH3:2])CF
product: C[NH2+:1]/C(=[C-]\C(N)=[CH2:2])CF
bonds: broken C2-H3; formed N1-H3
barrier: 216 ± 3 kJ/mol
reaction energy: 184 ± 3 kJ/mol

reactant: CNC(=C=C(C)[NH2:1])[CH2:2]F
product: CNC(/[C-]=C(/C)[NH3+:1])=[CH:2]\F
bonds: broken C2-H3; formed N1-H3
barrier: 231 ± 3 kJ/mol
reaction energy: 224 ± 3 kJ/mol

reactant: CN[C:1](=C=C(N)[CH3:2])[CH2:3]F
product: CN[C:1]#CC(N)=[CH2:2].F[CH3:3]
bonds: broken C1-C3, C2-H4; formed C3-H4
barrier: 391 ± 3 kJ/mol
reaction energy: 130 ± 3 kJ/mol

reactant: B/[C:3](F)=C/[CH2:4]S.C[Si](C)(C)[C:1]#[N:2]
product: B[C:3](F)(/C=[CH:4]/S)[C:1]([Si](C)(C)C)=[NH:2]
bonds: broken C4-H5; formed C1-C3, N2-H5
barrier: 155 ± 4 kJ/mol
reaction energy: 49 ± 4 kJ/mol

reactant: B/C(F)=C/C[SH:2].C[Si](C)(C)C#[N:1]
product: B/C(F)=C/C[S-:2].C[Si](C)(C)C#[NH+:1]
bonds: broken S2-H3; formed N1-H3
barrier: 245 ± 4 kJ/mol
reaction energy: 206 ± 4 kJ/mol

reactant: B/C(F)=C/C[SH:3].C[Si](C)(C)[C:1]#[N:2]
product: B/C(F)=C/C[S:3]/[N:2]=[CH:1]/[Si](C)(C)C
bonds: broken S3-H4; formed C1-H4, N2-S3
barrier: 289 ± 9 kJ/mol
reaction energy: 58 ± 4 kJ/mol

reactant: C[Si](C)(C#N)[CH3:1].F/[C:3]([BH2:2])=[CH:4]\C[SH:5]
product: C[Si](C)(C#N)[CH2:1][CH:4]1C[SH+:5][BH2-:2][CH:3]1F
bonds: broken C1-H6; formed C1-C4, H6-C3, B2-S5
barrier: 332 ± 4 kJ/mol
reaction energy: -113 ± 4 kJ/mol

reactant: C[C@@H]1CC[C@@H:1](C)[C@@H:2](C)[O:3]1
product: CC(CC/[C:1](C)=[CH:2]\C)[OH:3]
bonds: broken C1-H4, C2-O3; formed O3-H4
barrier: 348 ± 2 kJ/mol
reaction energy: 48 ± 2 kJ/mol

reactant: C[C@@H]1CC[C@@H:1]([CH3:2])[C@@H:3](C)O1
product: CC(CC[CH:1]=[CH2:2])O[CH2:3]C
bonds: broken C1-C3, C2-H4; formed C3-H4
barrier: 382 ± 9 kJ/mol
reaction energy: 102 ± 2 kJ/mol

reactant: C[C@@H]1CC[C@@H:1](C)[O:3][C@@H:2]1C
product: CC(CC[C:1](C)=[O:3])[CH2:2]C
bonds: broken C1-H4, C2-O3; formed C2-H4
barrier: 383 ± 8 kJ/mol
reaction energy: -1 ± 2 kJ/mol

reactant: C[C@@H]1CC[C@@H:1](C)[O:3][C@@H:2]1C
product: CC(CC[CH2:1]C)[C:2](C)=[O:3]
bonds: broken C1-O3, C2-H4; formed C1-H4
barrier: 391 ± 9 kJ/mol
reaction energy: -4 ± 2 kJ/mol

reactant: C[C@@H]1C[CH2:2][C@@H:1](C)[O:3][C@@H]1C
product: C[C@@H]1C[C@H:2]([CH2:1]C)[O:3][C@@H]1C
bonds: broken C1-O3, C2-H4; formed C1-H4, C2-O3
barrier: 430 ± 2 kJ/mol
reaction energy: 10 ± 2 kJ/mol

reactant: OC1(C[OH:3])C=C1.[PH2]#[N+:1]/C=C/[S-:2]
product: OC1(C[O:3][S:2]/C=C/[NH:1]P)C=C1
bonds: broken O3-H4; formed N1-H4, S2-O3
barrier: 222 ± 3 kJ/mol
reaction energy: -33 ± 3 kJ/mol

reactant: CN(C)C1=[CH:6]C1.N=[C:1]([Br:2])[O:3][CH2:4][OH:5]
product: C[N+](C)=C1C[CH2:6]1.N=[C:1]=[O:3].[Br-:2].[CH2:4]=[O:5]
bonds: broken C1-Br2, O3-C4, O5-H7; formed H7-C6
barrier: 41 ± 4 kJ/mol
reaction energy: -98 ± 4 kJ/mol

reactant: CN(C)C1=[CH:3][CH2:4]1.OCO[C:2](Br)=[NH:1]
product: CN(C)C1=[CH:4][C@H:3]1[NH:1][C@@H:2](Br)OCO
bonds: broken C4-H5; formed N1-C3, C2-H5
barrier: 165 ± 4 kJ/mol
reaction energy: -55 ± 4 kJ/mol

reactant: CN(C)[C:2]1=[CH:3]C1.N=C(Br)OC[OH:1]
product: CN(C)[C@@H:2]1C[C@H:3]1[O:1]COC(=N)Br
bonds: broken O1-H4; formed O1-C3, H4-C2
barrier: 235 ± 4 kJ/mol
reaction energy: -132 ± 4 kJ/mol

reactant: N[C@:1]12B[NH:2][C@H:3]1C2
product: [NH2+]=[C:1]1[BH-]=[N:2][CH2:3]C1
bonds: broken C1-C3, N2-H4; formed C3-H4
barrier: 283 ± 2 kJ/mol
reaction energy: -46 ± 2 kJ/mol

reactant: C[n:1]1[nH:2]nc(F)[o:3][s:4]1
product: C[N:1]=[S:4].FC(N=[NH:2])=[O:3]
bonds: broken N1-N2, O3-S4
barrier: 91 ± 3 kJ/mol
reaction energy: 44 ± 9 kJ/mol